Lowest calculated barriers found (gas phase, no zero-point energy; products apart; closed-shell steps only; ±0.9 kcal/mol)

C=CC(CC(=O)O)OC/C=C/C#N
* C=C(O)OC/C=C/OC/C=C/C#N, ΔE = 36.9 kcal/mol, Ea = 60.6 kcal/mol
* C=CC(C)OC/C=C/C#N.O=C=O, ΔE = -3.8 kcal/mol, Ea = 77.2 kcal/mol
* C[C@@H]1OC(O)=C[C@H]1OC/C=C/C#N, ΔE = 14.2 kcal/mol, Ea = 81.6 kcal/mol
* C=CC(=C)OC/C=C/C#N.O=CO, ΔE = 23.0 kcal/mol, Ea = 84.9 kcal/mol
* C=CC(CC(=O)O)O/C=C/C=C=N, ΔE = 24.7 kcal/mol, Ea = 103.5 kcal/mol